[R]C1=CCC1 with 1,3-butadiene ([4+2] cycloaddition): computed barriers against R (gas phase, no zero-point energy; relative to separate molecules; lowest routes found; ±0.8 kcal/mol)

R = cyanomethyl: C=CC=C.N#CCC1=CCC1 → N#CC[C@@]12CC=CC[C@@H]1CC2

barrier, reaction energy (kcal/mol)
carbamoyl: 18, -46
fluoromethyl: 21, -48
4-chlorophenyl: 21, -42
H: 21, -46
cyanomethyl: 22, -47
dimethylphosphino: 23, -44
aminomethyl: 23, -46
chloro: 23, -48